Loss of methylamine, calculated (electronic energies, gas phase; products apart; closed-shell steps only; machine-learned potential, ±2 kJ/mol)

(reaction energy, barrier; kJ/mol)
CNC(C=N)PC | C/P=C/C=N.CN | 65 | 233
CC(C)N(C)CN | C=NC(C)C.CN | 61 | 377
NCC(O)C(Cl)Cl | CN.O=CC(Cl)Cl | 97 | 406
C=CC[C@@H](O)[C@@H](O)CN | C=CCC(O)C=O.CN | 76 | 432
NC/C(O)=C1\CSN=C1C=O | CN.O=C=C1CSN=C1C=O | 107 | 439